Calculated reaction energies (gas phase, electronic energies; products apart; closed-shell steps only; from a machine-learned potential, ±1.8 kJ/mol)

Start: CP1CC=CC1
* CP1=CC=CC=1.[H][H], ΔE 126 kJ/mol
* C=CCCP=C, ΔE 119 kJ/mol